Calculated reaction path (gas phase, no zero-point energy; machine-learned potential, ±0.4 kcal/mol)

C/N=C(/C)F → C=C(F)NC ([1,3] hydrogen shift)

11
reactant, positions in Å
C -1.244 1.079 -0.934
C -0.094 0.362 -0.306
N -0.190 -0.580 0.505
C 0.999 -1.206 1.055
F 1.107 0.858 -0.721
H -1.869 1.516 -0.160
H -1.850 0.373 -1.498
H -0.890 1.861 -1.598
H 1.932 -0.777 0.696
H 0.958 -1.123 2.139
H 0.971 -2.266 0.812

11
transition state, 69.3 kcal/mol above the reactant
C -1.592 1.096 -0.231
C -0.360 0.703 0.361
N 0.297 -0.097 -0.429
C 1.309 -1.044 0.015
F 0.155 1.095 1.519
H -2.352 0.325 -0.148
H -0.702 0.231 -1.169
H -1.960 2.101 -0.065
H 1.737 -0.720 0.961
H 0.864 -2.031 0.145
H 2.092 -1.110 -0.734

11
product, 11.2 kcal/mol relative to the reactant
C -1.725 1.063 0.031
C -0.441 0.774 0.215
N 0.402 0.028 -0.583
C 1.232 -0.975 0.076
F 0.219 1.288 1.264
H -2.268 0.605 -0.780
H -0.094 -0.331 -1.382
H -2.218 1.776 0.669
H 1.874 -0.487 0.803
H 0.646 -1.744 0.585
H 1.863 -1.446 -0.672

Changing bonds at start, saddle and product (Å; atoms numbered as listed): C1-H7 1.09, 1.56, 2.57; N3-H7 2.77, 1.29, 1.01


C/N=C(\C)CCl → CN/C(C)=C/Cl ([1,3] hydrogen shift)

14
reactant, positions in Å
C -1.122 0.611 0.124
C -0.046 -0.411 -0.119
N 1.208 -0.191 -0.103
C 1.648 1.167 0.178
C -0.476 -1.811 -0.444
Cl -1.370 -2.521 0.938
H -0.946 1.146 1.055
H -1.124 1.348 -0.681
H -2.102 0.144 0.176
H 2.732 1.186 0.226
H 1.252 1.531 1.129
H 1.323 1.855 -0.604
H -1.160 -1.833 -1.289
H 0.393 -2.431 -0.633

14
transition state, 60.0 kcal/mol above the reactant
C -1.208 0.590 0.636
C -0.275 -0.431 0.091
N 1.008 -0.270 -0.107
C 1.648 1.030 -0.265
C -0.527 -1.779 -0.379
Cl -1.772 -2.701 0.484
H -0.774 1.128 1.478
H -1.441 1.316 -0.145
H -2.131 0.111 0.947
H 2.725 0.896 -0.257
H 1.366 1.678 0.564
H 1.355 1.508 -1.200
H -0.746 -1.794 -1.443
H 0.981 -1.491 -0.449

14
product, 4.9 kcal/mol relative to the reactant
C -1.001 0.385 0.994
C -0.246 -0.567 0.125
N 1.087 -0.223 -0.143
C 1.347 1.141 -0.588
C -0.744 -1.720 -0.341
Cl -2.305 -2.335 0.078
H -0.389 0.667 1.849
H -1.257 1.293 0.449
H -1.922 -0.068 1.347
H 2.411 1.240 -0.788
H 1.091 1.844 0.199
H 0.791 1.414 -1.492
H -0.178 -2.382 -0.979
H 1.523 -0.898 -0.754

Changing bonds at start, saddle and product (Å; atoms numbered as listed): C5-H14 1.08, 1.54, 2.45; N3-H14 2.44, 1.27, 1.01